Computed barriers and reaction energies (electronic energies, gas phase; reactants and products apart; closed-shell steps only; machine-learned potential)

reactant: CO[C:2](=O)[CH2:1]c1ccccc1.C[NH:3]C
product: CO[C:2](=O)[N:3](C)C.c1ccc([CH3:1])cc1
bonds: broken C1-C2, N3-H4; formed C1-H4, C2-N3
reaction energy: -10.9 ± 1.0 kcal/mol
barrier: 60.4 ± 1.0 kcal/mol

* * *

reactant: CO[C:1](CNC(C)=O)=[O:2].C[NH:3]C
product: CO[C:1](CNC(C)=O)([OH:2])[N:3](C)C
bonds: broken N3-H4; formed C1-N3, O2-H4
reaction energy: -0.2 ± 0.8 kcal/mol
barrier: 33.7 ± 0.8 kcal/mol

reactant: CC(=O)NC[C:1](=O)[O:2]C.C[NH:4][CH3:3]
product: CC(=O)NC[C:1](=O)[NH:4]C.C[O:2][CH3:3]
bonds: broken C1-O2, C3-N4; formed C1-N4, O2-C3
reaction energy: -0.4 ± 0.8 kcal/mol
barrier: 79.2 ± 0.8 kcal/mol

* * *

reactant: CO[C:2](=O)[CH2:1]c1ccco1.C[NH:3]C
product: CO[C:2](=O)[N:3](C)C.c1coc([CH3:1])c1
bonds: broken C1-C2, N3-H4; formed C1-H4, C2-N3
reaction energy: -12.5 ± 0.9 kcal/mol
barrier: 58.8 ± 0.9 kcal/mol

* * *

reactant: CC(=O)C[O:2][C:1](C)=O.C[NH:3]C
product: CC(=O)C[OH:2].C[C:1](=O)[N:3](C)C
bonds: broken C1-O2, N3-H4; formed C1-N3, O2-H4
reaction energy: -4.7 ± 0.8 kcal/mol
barrier: 31.6 ± 0.8 kcal/mol

reactant: CC(=O)C[O:2][C:1](C)=O.C[NH:3][CH3:4]
product: CC(=O)C[O:2][CH3:4].C[C:1](=O)[NH:3]C
bonds: broken C1-O2, N3-C4; formed C1-N3, O2-C4
reaction energy: 1.4 ± 0.8 kcal/mol
barrier: 82.5 ± 0.8 kcal/mol

reactant: CC(=O)CO[C:1](C)=[O:2].CN[CH3:3]
product: CN[CH2:3][C:1](C)(OCC(C)=O)[OH:2]
bonds: broken C3-H4; formed C1-C3, O2-H4
reaction energy: 0.1 ± 0.8 kcal/mol
barrier: 84.1 ± 0.8 kcal/mol

reactant: CC(=O)O[CH2:1]C(C)=O.C[NH:2][CH3:3]
product: CC(=O)O[CH:1](C(C)=O)[NH:2]C.[CH4:3]
bonds: broken C1-H4, N2-C3; formed C1-N2, H4-C3
reaction energy: -11.5 ± 0.8 kcal/mol
barrier: 96.5 ± 2.1 kcal/mol